Easiest calculated reactions found for C=C(C)C1CC1, by partner (gas phase, no zero-point energy; relative to separate molecules)

| partner | products | barrier (kJ/mol) | reaction energy (kJ/mol) |
|---|---|---|---|
| formonitrile oxide | CC1(C2CC2)CC=NO1 | 50 ± 3 | -203 ± 3 |
| hydrogen chloride | CC(C)(Cl)C1CC1 | 103 ± 2 | -87 ± 2 |
| pyridine | C[C@]1(C2CC2)C[C@H]2C=C[C@@H]1C=N2 | 147 ± 4 | -10 ± 4 |
| methyl vinyl ether | C=C(CC(C)OC)C1CC1 | 165 ± 2 | -89 ± 2 |
| water | CC(C)(O)C1CC1 | 221 ± 1 | -64 ± 1 |